Loss of chloride, calculated reaction energy and barrier (gas phase, no zero-point energy; relative to separate molecules; products in contact; closed-shell steps only; from a machine-learned potential, ±3 kJ/mol)

reaction energy, barrier in kJ/mol
CC([O-])CCl → CC1CO1.[Cl-]: -61, 16
CC([O-])CCl → CC(C)=O.[Cl-]: -201, 76
CN(C)CCl.[CH2-][S+](C)C → C[S+](C)C.[CH]N(C)C.[Cl-]: 13, 85
F[C@@](Cl)(Br)[C@H]1CCNC1 → F/C(Br)=C1\CC[NH2+]C1.[Cl-]: 28, 279
N#C[C@@H]1CO[C@@H](Cl)[C@H]1O → N#CC1C[OH+]C=C1O.[Cl-]: 254, 391